Calculated reactions, lowest barriers found (gas phase, no zero-point energy; products apart; closed-shell steps only)

O=C(O)C(CCO)C(F)(F)F
1. OC1(O)OCCC1C(F)(F)F; barrier 175 ± 3 kJ/mol, energy change +20 ± 3 kJ/mol
2. O.O=C1OCCC1C(F)(F)F; barrier 205 ± 3 kJ/mol, energy change +25 ± 3 kJ/mol
3. OCCC(=C(O)O)C(F)(F)F; barrier 310 ± 3 kJ/mol, energy change +79 ± 3 kJ/mol
4. C=CO.OC(O)=CC(F)(F)F; barrier 311 ± 3 kJ/mol, energy change +176 ± 3 kJ/mol
5. F.O=C(O)C(CCO)=C(F)F; barrier 316 ± 3 kJ/mol, energy change +115 ± 3 kJ/mol
6. O.O=C=C(CCO)C(F)(F)F; barrier 344 ± 3 kJ/mol, energy change +158 ± 3 kJ/mol
7. C=O.CC(C(=O)O)C(F)(F)F; barrier 410 ± 3 kJ/mol, energy change +80 ± 3 kJ/mol
8. O=C(O)C(F)(F)C(F)CCO; barrier 457 ± 3 kJ/mol, energy change +76 ± 3 kJ/mol


O=C(O)CCCc1ccccc1
1. OC1(O)CCC=C2C=CC=CC21; barrier 309 ± 2 kJ/mol, energy change +136 ± 2 kJ/mol
2. CCCc1ccccc1.O=C=O; barrier 331 ± 2 kJ/mol, energy change -16 ± 2 kJ/mol
3. O=C1CCC[C@@H]2C=CC=C[C@H]2O1; barrier 331 ± 2 kJ/mol, energy change +137 ± 2 kJ/mol
4. O[C@@H]1CCC=C2C=CC=C[C@H]2O1; barrier 359 ± 2 kJ/mol, energy change +205 ± 2 kJ/mol
5. O=C(O)CC[C@H]1[C@@H]2C=CC=C[C@@H]21; barrier 366 ± 9 kJ/mol, energy change +152 ± 2 kJ/mol
6. O=C(O)CC1CC12C=CCC=C2; barrier 376 ± 2 kJ/mol, energy change +170 ± 2 kJ/mol
7. O=C(O)[C@@H]1CCC2=CCC=C[C@@H]21; barrier 382 ± 2 kJ/mol, energy change +86 ± 2 kJ/mol


CC(=O)CC(C)C(=O)O
1. C[C@@H]1C[C@](C)(O)OC1=O; barrier 185 ± 2 kJ/mol, energy change -6 ± 2 kJ/mol
2. CC1=C(O)OC(C)(O)C1; barrier 213 ± 2 kJ/mol, energy change +93 ± 2 kJ/mol
3. C=C1CC(C)C(O)(O)O1; barrier 231 ± 2 kJ/mol, energy change +80 ± 2 kJ/mol
4. C/C(O)=C/C(C)C(=O)O; barrier 303 ± 2 kJ/mol, energy change +37 ± 2 kJ/mol
5. CCCC(C)=O.O=C=O; barrier 317 ± 2 kJ/mol, energy change -12 ± 2 kJ/mol
6. C.CC1CC(=O)OC1=O; barrier 322 ± 2 kJ/mol, energy change +16 ± 2 kJ/mol
7. CC(=O)CC(C)=C=O.O; barrier 345 ± 2 kJ/mol, energy change +166 ± 2 kJ/mol


NCC(CF)C(=O)O
1. C=C(CF)C(=O)O.N; barrier 212 ± 2 kJ/mol, energy change +59 ± 2 kJ/mol
2. C=N.OC(O)=CCF; barrier 218 ± 2 kJ/mol, energy change +195 ± 2 kJ/mol
3. OC1(O)NCC1CF; barrier 250 ± 2 kJ/mol, energy change +108 ± 2 kJ/mol
4. C=C(CN)C(=O)O.F; barrier 252 ± 2 kJ/mol, energy change +47 ± 2 kJ/mol
5. O.O=C1NCC1CF; barrier 268 ± 2 kJ/mol, energy change +90 ± 2 kJ/mol
6. NCC(CF)=C(O)O; barrier 312 ± 2 kJ/mol, energy change +73 ± 2 kJ/mol
7. NCCCF.O=C=O; barrier 324 ± 2 kJ/mol, energy change -19 ± 2 kJ/mol
8. NCC(=C=O)CF.O; barrier 340 ± 2 kJ/mol, energy change +157 ± 2 kJ/mol
9. C=N.O=C(O)CCF; barrier 426 ± 3 kJ/mol, energy change +96 ± 2 kJ/mol


CC#CC(C)C(=O)O
1. CC=C=CC.O=C=O; barrier 180 ± 1 kJ/mol, energy change -20 ± 1 kJ/mol
2. C=C=C1C(C)C1(O)O; barrier 279 ± 1 kJ/mol, energy change +199 ± 1 kJ/mol
3. CC#CC(C)=C(O)O; barrier 304 ± 1 kJ/mol, energy change +68 ± 1 kJ/mol
4. CC#CCC.O=C=O; barrier 312 ± 1 kJ/mol, energy change -28 ± 1 kJ/mol
5. Cc1cc(C)c(O)o1; barrier 313 ± 1 kJ/mol, energy change -49 ± 1 kJ/mol
6. CC=C=C(C)C(=O)O; barrier 322 ± 2 kJ/mol, energy change -12 ± 1 kJ/mol
7. CC#CC(C)=C=O.O; barrier 325 ± 1 kJ/mol, energy change +144 ± 1 kJ/mol
8. CC1=C=C(C)C(O)O1; barrier 341 ± 1 kJ/mol, energy change +214 ± 1 kJ/mol


N#Cc1ccc(CC(C(=O)O)c2ccncc2)cc1
1. N#Cc1ccc2c(c1)[C@@H]1C=C(CC=N1)[C@H](C(=O)O)C2; barrier 367 ± 6 kJ/mol, energy change +200 ± 6 kJ/mol